Loss of fluoromethane, calculated (gas phase, electronic energies; closed-shell steps only; machine-learned potential)

(barrier; kcal/mol)
C[O+](CC(=O)O)[B-](F)(F)F | CF.O=C(O)COB(F)F | 67.5 ± 0.7
FCCC1=C(P)CCC1 | C=C1CCCC1=P.CF | 77.5 ± 0.6
CN(CC#N)C(N)F | CF.N#CC/N=C/N | 86.4 ± 0.6
COC(C)(SC)C(C)(C)CF | C=C(C)C(C)(OC)SC.CF | 92.5 ± 2.2